Isomers, calculated energies in kcal/mol (gas phase, electronic energies; best shapes found; from a machine-learned potential, ±0.7 kcal/mol)

O=C1C=CCSC1 < OC1=CC=CSC1 < OC1=CSCC=C1 < C=CCC(=O)C=S < C1=C2CSCC1O2
0.0, 6.0, 9.2, 23.2, 62.8

---

C=C1CCC(=N)C1(Cl)N=O < C=C(CC)C(Cl)(C#N)N=O < C#CCCC(=N)/C(Cl)=N/O
0.0, 7.2, 12.1

---

CC[Si]1(C)CCSC1=S < C[Si]1(CCC=S)CCS1 < CCS[Si]1(C)CCC1=S < C[Si]1(CCS)CCC1=S
0.0, 7.1, 11.7, 28.4

---

CC(N)C(=O)C(C)(C)Cl < CC(C)(Cl)C(C)(O)C=N < C/C(N)=C(\O)C(C)(C)Cl < CC(C)(Cl)[C@H]1O[C@@]1(C)N
0.0, 3.7, 10.7, 17.6

---

CP[C@H]1C[C@H](C)S[C@@H](C)S1 < CP[C@H]1CCCS[C@@H](C)S1 < C/P=C/CCCSC(C)S < C/P=C\CCCSC(C)S
0.0, 5.2, 20.5, 21.2

---

C[C@H]1CCO[C@]12S[C@]2(C)F < C[C@H]1CCO[C@]12S[C@@]2(C)F < C=C(F)[C@]1(S)OCC[C@@H]1C < C=C(F)C(=S)OCCCC < C=C(F)C(=S)C(C)CCO < C=C(F)/C(S)=C(/C)CCO < C=CCCO/C(S)=C(\C)F
0.0, 2.7, 7.4, 9.9, 14.3, 15.6, 27.1